Isomers, calculated energies in kcal/mol (gas phase, no zero-point energy; best shapes found; from a machine-learned potential, ±0.6 kcal/mol)

isomer,energy
COC(C)C#CC#CF,0.0
COC1CC1=C=C=CF,2.3
CC=C=C(C#CF)OC,2.3

isomer,energy
C/C=C(\CC=C=N)C(C)CO,0.0
C/C=C(\CC#CN)C(C)CO,10.3
CC[C@]1([C@H](C)CO)CC1=C=N,15.9

isomer,energy
C=C(N)[Si@]1(Cl)CCO[C@@H]1O,0.0
N[C@H]1CO[C@H]2OCC[Si@]21Cl,4.5
C=C[Si@@]1(Cl)[C@@H](N)CO[C@H]1O,9.3
CO[C@H]1OCC[Si@@]1(Cl)C=N,14.6

isomer,energy
Nc1c[nH]cc1F,0.0
NC1=C(F)C=NC1,6.7
NC1=C(F)CN=C1,8.4
N=C1CNC=C1F,11.4
N=C=CN/C=C/F,45.7